[1,4] hydrogen shift: 12 computed examples (gas phase, no zero-point energy; closed-shell steps only)

reaction energy, barrier in kJ/mol
- O=C=C(O)/C(O)=N/P → O=C=C([O-])/C(O)=[NH+]/P: +70 ± 3, 84 ± 2
- C=C(O)/C=N/C → C=C([O-])/C=[NH+]/C: +81 ± 2, 85 ± 2
- CC(C)=NC#CN=S → C=C(C)/N=C/C#[N+][S-]: -83 ± 2, 124 ± 3
- CC(O)=C=N → CC([O-])=C=[NH2+]: +29 ± 1, 150 ± 2
- COC1(C)C=C1[C]O → COC1(C)CC1=C=O: -273 ± 1, 151 ± 2
- C=C(SC)S[SiH]1CC1 → C/[S+]=C(/C)S[Si-]1CC1: +89 ± 2, 182 ± 2
- CC1=CC(N=O)CN1 → CC1=CC([NH+]=O)C[N-]1: +93 ± 9, 225 ± 9
- CC#CN1N[C@H]2CN[C@@H]1C2 → C/C=[C-]/[N+]1=N[C@H]2CN[C@@H]1C2: +49 ± 3, 231 ± 3
- C#CN(N)C(C)(C)C → C=[C-][N+](=N)C(C)(C)C: +58 ± 2, 250 ± 2
- CC(N)(C=C=N)C(=O)CCl → CC(N)(CC#[NH+])/C([O-])=C\Cl: +211 ± 9, 263 ± 9
- Cc1oc2ncc(C)[c-]2[s+]1 → C=C1OC2N=CC(C)=C2S1: -2 ± 3, 271 ± 3
- C/C(CCN)=C(\O)C#N → C/C(CCN)=C(\[O-])C#[NH+]: +196 ± 3, 330 ± 3